[3,3] sigmatropic shift: 6 computed examples (electronic energies, gas phase)

reaction energy in kJ/mol
O=C=C1OOC1=O>>O=C1OC(=O)C1=O  -349 ± 1
C#CN(CC=C)OCN>>C=CCC=C=NOCN  -88 ± 3
C=C(CO)C(N=C=O)PC>>CP/C=C(/CO)COC#N  96 ± 3
N=CSN(CO)C(F)=S>>OC/N=C(\F)SNC=S  16 ± 3
C=C=C(F)C(C)=C=S>>CC#CSCC#CF  125 ± 2
C=CC(C)(CN)C(=C)C(=C)F>>C=C=C(F)CC/C=C(/C)CN  51 ± 3